Lowest calculated barriers found (electronic energies, gas phase)

Start: FC(=C=C=S)CS
1. FC1(C=C=S)CS1; barrier 1.14 ± 0.09 eV, energy change -0.32 ± 0.02 eV
2. FC1(C#CS)CS1; barrier 1.82 ± 0.02 eV, energy change 0.35 ± 0.02 eV
3. C=C(F)C#CSS; barrier 2.43 ± 0.02 eV, energy change 0.12 ± 0.02 eV
4. F/C(C#CS)=C\S; barrier 2.46 ± 0.02 eV, energy change 0.17 ± 0.02 eV
5. FC(=S)C#CCS; barrier 2.69 ± 0.02 eV, energy change 0.04 ± 0.02 eV
6. C=C(F)C1=C(S)S1; barrier 2.75 ± 0.09 eV, energy change 0.67 ± 0.02 eV
7. FC1=CC(=S)SC1; barrier 3.21 ± 0.02 eV, energy change -1.80 ± 0.02 eV